Easiest reactions found, calculated (electronic energies, gas phase; reactants and products apart; closed-shell steps only; from a machine-learned potential)

C1=CC2=NN2CC1
* C1=NC=CCCN=1, Ea = 103 ± 9 kJ/mol; ΔE -127 ± 2 kJ/mol
* N#C/C=C\CC=N, Ea = 178 ± 9 kJ/mol; ΔE -212 ± 2 kJ/mol
* C1=CC2N=C2NC1, Ea = 191 ± 9 kJ/mol; ΔE -57 ± 2 kJ/mol
* C1=CCN2NC2=C1, Ea = 204 ± 2 kJ/mol; ΔE 31 ± 2 kJ/mol
* C1=CCCC=NN=1, Ea = 257 ± 2 kJ/mol; ΔE -16 ± 2 kJ/mol
* N=C1C=CCC=N1, Ea = 265 ± 2 kJ/mol; ΔE -251 ± 2 kJ/mol
C=CC(CCC)SCCC
* C/C=C/CCC.CCC=S, Ea = 171 ± 3 kJ/mol; ΔE 85 ± 3 kJ/mol
* C/C=C/SCCC.C=CC, Ea = 248 ± 3 kJ/mol; ΔE 94 ± 3 kJ/mol
* C/C=C\SCCC.C=CC, Ea = 254 ± 3 kJ/mol; ΔE 93 ± 3 kJ/mol
* CCC[C@@H]1CC[C@H](C)CS1, Ea = 409 ± 3 kJ/mol; ΔE -90 ± 3 kJ/mol
* CCCC1CCCCCS1, Ea = 412 ± 3 kJ/mol; ΔE -59 ± 3 kJ/mol
CBC.CN(C)/C=C/C=O
* CB(C)C(C=O)CN(C)C, Ea = 5 ± 3 kJ/mol; ΔE -86 ± 3 kJ/mol
O=C=C(Br)OC1CC1
* O=C1CC[C@@H]2O[C@]12Br, Ea = 133 ± 2 kJ/mol; ΔE -170 ± 2 kJ/mol
* C=CCC(=O)C(=O)Br, Ea = 185 ± 2 kJ/mol; ΔE -198 ± 2 kJ/mol
* C1=CC1.O=CC(=O)Br, Ea = 212 ± 2 kJ/mol; ΔE 69 ± 2 kJ/mol
C=COC.O=C=Cc1cccs1
* CO[C@@H]1CC(=O)[C@@H]1c1cccs1, Ea = 75 ± 4 kJ/mol; ΔE -94 ± 4 kJ/mol
* COC1CC(/C=C\C=S)=CC1=O, Ea = 159 ± 4 kJ/mol; ΔE -52 ± 4 kJ/mol
C=C(C)C(N)N
* C=C(C)C=N.N, Ea = 241 ± 2 kJ/mol; ΔE 38 ± 2 kJ/mol
* CC(C)C(=N)N, Ea = 277 ± 2 kJ/mol; ΔE -66 ± 2 kJ/mol
* CC1(C)NC1N, Ea = 311 ± 2 kJ/mol; ΔE 36 ± 2 kJ/mol
* NC(N)C1CC1, Ea = 337 ± 9 kJ/mol; ΔE 31 ± 2 kJ/mol
CN(C)/C=C/CO.NN
* CN(C)CC(CO)NN, Ea = 298 ± 3 kJ/mol; ΔE -67 ± 3 kJ/mol
O=C=Cc1ccc(C(F)(F)F)cc1.P
* O=CC(P)c1ccc(C(F)(F)F)cc1, Ea = 155 ± 4 kJ/mol; ΔE -88 ± 4 kJ/mol
* FC(F)(F)c1ccc(/C=C\OP)cc1, Ea = 197 ± 9 kJ/mol; ΔE -81 ± 4 kJ/mol
* O=C(P)Cc1ccc(C(F)(F)F)cc1, Ea = 215 ± 4 kJ/mol; ΔE -99 ± 4 kJ/mol